Calculated start, saddle point and product (gas phase, electronic energies; ±0.6 kcal/mol)

CCN(C(C)C)C(O)S → CCN(C=O)C(C)C.S (loss of hydrogen sulfide)

24
reactant, positions in Å
C 0.54 -1.76 0.94
C 1.26 -0.56 0.33
N 0.43 0.56 -0.09
C -0.62 0.39 -1.08
C -0.11 -0.42 -2.26
C -1.94 -0.20 -0.55
C 0.30 1.64 0.79
O 1.57 2.21 1.00
S -0.49 1.35 2.48
H -0.17 -1.47 1.71
H -0.00 -2.33 0.18
H 1.28 -2.43 1.38
H 1.97 -0.15 1.05
H 1.85 -0.89 -0.52
H -0.84 1.39 -1.44
H 0.80 0.01 -2.66
H 0.08 -1.46 -1.98
H -0.87 -0.43 -3.05
H -1.84 -1.25 -0.31
H -2.71 -0.10 -1.32
H -2.27 0.33 0.34
H -0.40 2.36 0.35
H 1.51 2.76 1.80
H 0.48 0.55 2.93

24
transition state, 14 kcal/mol above the reactant
C 0.77 -1.74 0.88
C 1.41 -0.55 0.19
N 0.46 0.52 -0.15
C -0.64 0.30 -1.11
C -0.15 -0.42 -2.35
C -1.84 -0.37 -0.46
C 0.48 1.66 0.49
O 1.50 1.98 1.25
S -0.94 2.11 2.73
H 0.13 -1.41 1.70
H 0.18 -2.34 0.19
H 1.55 -2.37 1.29
H 2.15 -0.09 0.84
H 1.92 -0.85 -0.72
H -0.95 1.31 -1.40
H 0.70 0.10 -2.80
H 0.15 -1.45 -2.12
H -0.96 -0.47 -3.08
H -1.67 -1.43 -0.29
H -2.70 -0.28 -1.12
H -2.08 0.10 0.49
H -0.24 2.40 0.21
H 1.02 2.43 2.02
H -0.44 1.01 3.31

24
product, -17 kcal/mol relative to the reactant
C 1.00 -1.84 1.28
C 1.28 -0.90 0.12
N 0.24 0.11 -0.05
C -0.73 0.00 -1.13
C -0.08 0.19 -2.50
C -1.51 -1.30 -1.06
C 0.24 1.17 0.78
O 1.04 1.34 1.68
S -0.36 4.22 2.72
H 0.93 -1.28 2.21
H 0.07 -2.38 1.13
H 1.81 -2.57 1.38
H 2.22 -0.37 0.30
H 1.37 -1.45 -0.81
H -1.43 0.83 -0.97
H 0.45 1.14 -2.55
H 0.64 -0.61 -2.71
H -0.83 0.17 -3.28
H -0.85 -2.16 -1.20
H -2.26 -1.33 -1.85
H -2.01 -1.40 -0.10
H -0.57 1.88 0.57
H 0.37 3.10 2.52
H -1.22 3.58 3.52

Changing bonds at start, saddle and product (Å; atoms numbered as listed): C7–S9 1.89, 2.69, 3.67; O8–H23 0.96, 1.01, 2.06; S9–H23 2.54, 2.11, 1.35


C#CP(C=C)CC → C#C/P=C\C.C=C (loss of ethylene)

16
reactant, positions in Å
C -0.32 -1.94 -2.28
C -0.63 -1.18 -1.40
P -1.21 -0.08 -0.14
C -0.26 1.41 -0.59
C -0.84 2.61 -0.52
C -0.24 -0.72 1.30
C 1.27 -0.86 1.12
H -0.05 -2.62 -3.06
H 0.77 1.32 -0.91
H -0.30 3.51 -0.76
H -1.88 2.71 -0.22
H -0.69 -1.68 1.55
H -0.47 -0.04 2.12
H 1.50 -1.51 0.28
H 1.72 -1.28 2.02
H 1.74 0.11 0.94

16
transition state, 50 kcal/mol above the reactant
C -1.92 -0.55 -2.01
C -1.71 -0.20 -0.87
P -1.53 0.22 0.84
C -0.40 1.51 0.76
C 0.59 1.55 -0.24
C 0.11 -1.35 1.03
C 1.24 -1.06 0.26
H -2.12 -0.85 -3.01
H -0.20 1.98 1.72
H 0.26 1.40 -1.27
H 1.37 2.30 -0.15
H 0.20 -1.35 2.11
H -0.59 -2.08 0.65
H 1.30 -1.44 -0.75
H 1.12 0.41 -0.06
H 2.19 -0.89 0.76

16
product, +24 kcal/mol relative to the reactant
C -2.30 -0.38 -1.81
C -2.15 0.16 -0.73
P -2.12 0.84 0.90
C -0.64 1.62 0.93
C 0.41 1.75 -0.11
C 0.68 -1.86 0.79
C 1.81 -1.82 0.08
H -2.42 -0.84 -2.76
H -0.44 2.11 1.88
H 0.13 1.26 -1.04
H 0.61 2.81 -0.32
H 0.69 -1.87 1.87
H -0.28 -1.88 0.30
H 1.80 -1.81 -1.00
H 1.34 1.31 0.24
H 2.78 -1.80 0.57

Changing bonds at start, saddle and product (Å; atoms numbered as listed): P3–C6 1.85, 2.29, 3.89; C7–H15 1.09, 1.52, 3.17; C5–H15 5.31, 1.26, 1.09